[1,3] hydrogen shift: 6 computed examples (electronic energies, gas phase; closed-shell steps only; machine-learned potential, ±0.6 kcal/mol)

barrier, reaction energy in kcal/mol
O=C1C/C(=N\O)CN1 → O/N=C1/CN=C(O)C1: 51, 10
C=C(C)C(C)(Cl)C(=O)S → C=C(C)C(C)(Cl)C(O)=S: 34, 4
C=C=C1NC(C)=C1C → C=[C-]C1=C(C)C(=C)[NH2+]1: 74, 40
CCSCC(=O)CN → CCS/C=C(/O)CN: 71, 9
C=C(S)CC(=O)OP → C=C(S)/C=C(\O)OP: 77, 20
BCNC/C=C/O → BCNCCC=O: 65, -8